Calculated reactions, lowest barriers found (gas phase, electronic energies; products apart; machine-learned potential)

{
  "reactant": "C=COC/C=C/C",
  "reactions_ev": [
    {
      "product": "C=CC(C)CC=O",
      "reaction_energy": -0.68,
      "barrier": 1.38,
      "error": 0.01,
      "type": "[3,3] sigmatropic shift"
    },
    {
      "product": "C=C=O.C=CCC",
      "reaction_energy": 0.27,
      "barrier": 2.19,
      "error": 0.01,
      "type": "loss of ketene"
    },
    {
      "product": "C=C=CC.CC=O",
      "reaction_energy": 0.75,
      "barrier": 2.6,
      "error": 0.01,
      "type": "loss of acetaldehyde"
    }
  ]
}

{
  "reactant": "C=COC(/C=C/CC(=O)O)[Si](C)(C)C",
  "reactions_ev": [
    {
      "product": "C[Si](C)(C)/C=C/C(CC=O)CC(=O)O",
      "reaction_energy": -0.88,
      "barrier": 1.17,
      "error": 0.04,
      "type": "[3,3] sigmatropic shift"
    },
    {
      "product": "CC=O.C[Si](C)(C)C=C=CCC(=O)O",
      "reaction_energy": 0.48,
      "barrier": 2.28,
      "error": 0.04,
      "type": "loss of acetaldehyde"
    },
    {
      "product": "C=COC(/C=C/C)[Si](C)(C)C.O=C=O",
      "reaction_energy": -0.18,
      "barrier": 3.25,
      "error": 0.04,
      "type": "loss of carbon dioxide"
    },
    {
      "product": "C[Si](C)(C)C1C=C(CC(=O)O)C[CH-][OH+]1",
      "reaction_energy": 2.81,
      "barrier": 4.71,
      "error": 0.04
    }
  ]
}